Computed reactions, easiest found (gas phase, no zero-point energy; reactants and products apart; closed-shell steps only; machine-learned potential)

From C[C@H]1CN[C@H](S)C1=C=O
  C[C@H]1C[NH2+][C@H]([S-])C1=C=O   ΔE 20 ± 1 kcal/mol   activation energy 29 ± 1 kcal/mol  ([1,3] hydrogen shift)
  CC(C=C=O)CNC=S   ΔE -3 ± 1 kcal/mol   activation energy 42 ± 1 kcal/mol

* * *

From CC1(F)CC(=O)S1
  C=C(C)F.O=C=S   ΔE 1 ± 1 kcal/mol   activation energy 45 ± 1 kcal/mol  (retro-[2+2] cycloaddition)
  CC(=S)CC(=O)F   ΔE 0 ± 1 kcal/mol   activation energy 53 ± 1 kcal/mol
  C=C=O.CC(F)=S   ΔE 34 ± 1 kcal/mol   activation energy 55 ± 1 kcal/mol  (retro-[2+2] cycloaddition)
  CC1=CC(=O)S1.F   ΔE 20 ± 1 kcal/mol   activation energy 58 ± 1 kcal/mol  (loss of hydrogen fluoride)
  C=C1CC(=O)S1.F   ΔE 17 ± 1 kcal/mol   activation energy 61 ± 1 kcal/mol  (loss of hydrogen fluoride)
  CC(F)(S)C=C=O   ΔE 20 ± 1 kcal/mol   activation energy 67 ± 1 kcal/mol

* * *

From C=C(C)C(O)=S.C=C1CC1CN
  CC1=C(O)S[C@]2(CC1)C[C@H]2CN   ΔE -38 ± 1 kcal/mol   activation energy 19 ± 1 kcal/mol  ([4+2] cycloaddition)
  CC(C)(CC1=C(CN)C1)C(O)=S   ΔE -12 ± 1 kcal/mol   activation energy 40 ± 1 kcal/mol  (addition)

* * *

From CC1(OCO)NCC(=O)N1N
  CC1=NCC(=O)N1N.OCO   ΔE 7 ± 1 kcal/mol   activation energy 39 ± 1 kcal/mol
  C=O.CC1(O)NCC(=O)N1N   ΔE 15 ± 1 kcal/mol   activation energy 49 ± 1 kcal/mol  (loss of formaldehyde)
  C=C(OCO)N(N)C(=O)CN   ΔE 24 ± 1 kcal/mol   activation energy 89 ± 1 kcal/mol
  CC(N=N)(NC[C]O)OCO   ΔE 89 ± 1 kcal/mol   activation energy 113 ± 2 kcal/mol

* * *

From Cl[C@]12NCC[C@H]1S2
  S=C1CCNC1Cl   ΔE -3 ± 1 kcal/mol   activation energy 43 ± 1 kcal/mol
  S=C1NCCC1Cl   ΔE -18 ± 1 kcal/mol   activation energy 43 ± 1 kcal/mol
  SC1=C(Cl)NCC1   ΔE 1 ± 1 kcal/mol   activation energy 44 ± 1 kcal/mol
  C1CC2SC2=N1.Cl   ΔE 48 ± 1 kcal/mol   activation energy 54 ± 1 kcal/mol  (loss of hydrogen chloride)
  SC1CCN=C1Cl   ΔE -6 ± 1 kcal/mol   activation energy 54 ± 1 kcal/mol
  SC1(Cl)C=CCN1   ΔE 1 ± 1 kcal/mol   activation energy 63 ± 1 kcal/mol

* * *

From C#CO/C(N)=N/C(Cl)Cl
  C#COC(=N)/N=C\Cl.Cl   ΔE 18 ± 1 kcal/mol   activation energy 19 ± 1 kcal/mol  (loss of hydrogen chloride)
  C=C=O.N=C=NC(Cl)Cl   ΔE -4 ± 1 kcal/mol   activation energy 44 ± 1 kcal/mol  (loss of ketene)

* * *

From FCC1(C#CCl)CC1
  C/C=C(/C#CCl)CF   ΔE -7 ± 1 kcal/mol   activation energy 61 ± 1 kcal/mol
  C=CC(C#CCl)CF   ΔE -4 ± 1 kcal/mol   activation energy 63 ± 1 kcal/mol
  CC/C(C#CCl)=C/F   ΔE -8 ± 1 kcal/mol   activation energy 67 ± 2 kcal/mol
  CC/C(C#CCl)=C\F   ΔE -9 ± 1 kcal/mol   activation energy 70 ± 2 kcal/mol
  FCC(Cl)=C=C1CC1   ΔE 5 ± 1 kcal/mol   activation energy 88 ± 1 kcal/mol  ([1,3] shift of a group)

* * *

From CC[C@H](S)[C@](C)(N)CC
  C/C=C/C(C)(N)CC.S   ΔE 20 ± 1 kcal/mol   activation energy 68 ± 1 kcal/mol  (loss of hydrogen sulfide)
  C/C=C(\C)C(S)CC.N   ΔE 14 ± 1 kcal/mol   activation energy 76 ± 1 kcal/mol  (loss of ammonia)
  C.CCC(=N)C(S)CC   ΔE 13 ± 1 kcal/mol   activation energy 86 ± 2 kcal/mol  (loss of methane)
  CCC(C)=N.CCCS   ΔE 15 ± 1 kcal/mol   activation energy 93 ± 1 kcal/mol